[1,3] hydrogen shift, calculated (gas phase, electronic energies; closed-shell steps only)

(reaction energy, barrier; kcal/mol)
CC(=O)[SH+]c1ccccn1>>CC(=O)Sc1cccc[nH+]1  -39.3 ± 0.7  11.9 ± 0.7
CC([O-])(CC#N)c1ccncc1>>CC(O)([CH-]C#N)c1ccncc1  +6.6 ± 0.8  31.9 ± 0.8
NC(=S)NCNS>>N/C([S-])=N/C[NH2+]S  +23.2 ± 0.5  47.6 ± 0.5
NC(=S)NCNS>>N=C([S-])[NH2+]CNS  +27.9 ± 0.5  50.6 ± 0.5
O=C(O)C(C(=O)O)C(=O)O>>O=C(O)C(C(=O)O)=C(O)O  -2.0 ± 0.4  57.5 ± 0.4
C=C(CC)NCCO>>CC/C(C)=N\CCO  -5.0 ± 0.6  62.6 ± 0.6
CC1=NS[SiH2]CC1=O>>CC1=NS[SiH2]C=C1O  +5.3 ± 0.6  62.8 ± 0.6
C=C(C)C(C(=O)O)C(=O)O>>C=C(C)C(C(=O)O)=C(O)O  +6.2 ± 0.4  65.3 ± 0.4
CC(C)=C(O)CF>>CC(C)C(=O)CF  -8.9 ± 0.5  65.5 ± 0.5
CC(C)=NC(C)Cl>>C=C(C)NC(C)Cl  +0.9 ± 0.5  65.8 ± 0.5
C#CC(C=O)C(C)(C)Cl>>C#C/C(=C\O)C(C)(C)Cl  +0.1 ± 0.6  66.6 ± 0.6
C=NC(C)(CC=O)OC>>C=NC(C)(/C=C/O)OC  +9.3 ± 0.6  69.4 ± 0.6
CCC1=NC(C)=NCC1>>C/C=C1/CCN=C(C)N1  -0.7 ± 0.6  69.5 ± 0.6
CCC(=O)C=C=C=C=O>>C/C=C(\O)C=C=C=C=O  +14.0 ± 0.4  72.5 ± 0.4
N[C@H]1C[C@@H](O)CC1=O>>NC1=C(O)CC(O)C1  +9.3 ± 0.6  84.1 ± 0.6